Computed reactions, easiest found (gas phase, no zero-point energy; products apart; from a machine-learned potential)

Start: CC[C@H]1N[C@@]1(CF)C(C)=N
1. CC/C=[NH+]\[C-](CF)C(C)=N; barrier 45.2 ± 0.7 kcal/mol, ΔE = +8.0 ± 0.7 kcal/mol
2. C/C=C/N/C(CF)=C(\C)N; barrier 58.5 ± 0.7 kcal/mol, ΔE = -0.5 ± 0.7 kcal/mol
3. CCC(=N)C(CF)C(C)=N; barrier 65.5 ± 2.1 kcal/mol, ΔE = -14.2 ± 0.7 kcal/mol
4. C=C(N)[C@]1(CF)N[C@@H]1CC; barrier 71.3 ± 0.7 kcal/mol, ΔE = +2.4 ± 0.7 kcal/mol
5. C/C=C/C(N)(CF)C(C)=N; barrier 72.3 ± 0.7 kcal/mol, ΔE = -7.8 ± 0.7 kcal/mol

Start: O=C(Cl)N=C=CS
1. O=C=N/C(Cl)=C/S; barrier 26.8 ± 0.5 kcal/mol, ΔE = -22.1 ± 0.5 kcal/mol
2. O/C(Cl)=N\C1=CS1; barrier 29.9 ± 0.5 kcal/mol, ΔE = +25.4 ± 0.5 kcal/mol
3. O/C(Cl)=N\C#CS; barrier 39.4 ± 0.5 kcal/mol, ΔE = +15.0 ± 0.5 kcal/mol
4. Cl.O=C=NC#CS; barrier 42.4 ± 0.5 kcal/mol, ΔE = +15.1 ± 0.5 kcal/mol
5. O=C(Cl)[NH+]=C=C[S-]; barrier 43.8 ± 0.6 kcal/mol, ΔE = +21.1 ± 0.5 kcal/mol
6. O=C(Cl)C1=NC1S; barrier 52.6 ± 0.5 kcal/mol, ΔE = +15.7 ± 0.5 kcal/mol

Start: C/C(S)=N/C(=O)F
1. CC(=S)/N=C(\O)F; barrier 6.5 ± 0.5 kcal/mol, ΔE = +4.2 ± 0.5 kcal/mol